Loss of ketene, calculated (electronic energies, gas phase; products apart; closed-shell steps only; from a machine-learned potential)

barrier, reaction energy in kcal/mol
- CCc1cccc(CC(C)=O)c1 → C=C=O.CCc1cccc(C)c1: 88.9 ± 0.5, 27.8 ± 0.5
- CCC(F)OC(C)=O → C=C=O.CCC(O)F: 73.5 ± 0.6, 36.5 ± 0.6
- CC(=O)OCc1cccc(OS(=O)(=O)O)c1 → C=C=O.O=S(=O)(O)Oc1cccc(CO)c1: 79.4 ± 1.1, 41.0 ± 1.1
- CC(=O)c1cccc(C)c1 → C=C=O.Cc1ccccc1: 86.5 ± 0.5, 31.1 ± 0.4
- C=NC(C)/C=C(/C)SC(C)=O → C=C=O.C=NC(C)CC(C)=S: 62.6 ± 0.8, 30.5 ± 0.8
- C=C(O)C(C)(Br)C#CO → C=C=O.CC(Br)=C=CO: 49.5 ± 0.6, 6.0 ± 0.7
- CC(=O)OC(N)N → C=C=O.NC(N)O: 83.1 ± 0.5, 38.7 ± 0.5
- CC(=O)Cc1cccc(CO)c1 → C=C=O.Cc1cccc(CO)c1: 89.7 ± 0.5, 27.6 ± 0.5